Lowest calculated barriers found (electronic energies, gas phase; products apart; closed-shell steps only; from a machine-learned potential, ±2 kJ/mol)

Reactions of NNC(N)(C[SiH3])PN

| product | barrier (kJ/mol) | reaction energy (kJ/mol) | kind |
|---|---|---|---|
| N=C(C[SiH3])PN.NN | 236 | 63 |  |
| N.N/N=C(/C[SiH3])PN | 250 | 27 | loss of ammonia |